Calculated reactions (gas phase, electronic energies; closed-shell steps only; machine-learned potential, ±0.6 kcal/mol)

# NCCSNCCCF
→ C=CSNCCCF.N: Ea = 62.2 kcal/mol
→ C=CCNSCCN.F: Ea = 62.5 kcal/mol